Calculated relative energies of isomers, eV (gas phase, no zero-point energy; best shapes found; ±0.03 eV)

isomer,energy
CC[C@](C)(CO)[C@@H](C)F,0.00
CCC(CC)(CO)CF,0.12
CCC(C)(CF)COC,0.50
CCC(CC)(CF)OC,0.52

---

isomer,energy
C[C@]12C=C[C@H](SC1)C(Cl)=CO2,0.00
CC1=CSC(Cl)(C=O)C=CC1,0.09
CC1(C=S)CC=CC(Cl)=CO1,0.46
CC1(C=S)C=CC=C(Cl)CO1,0.65
C=C(C=S)C/C=C\C(Cl)C=O,0.68
C=CC/C(Cl)=C\OC(=C)C=S,1.38

---

isomer,energy
NC(Cl)CC(=S)C(=O)Cl,0.00
NC(CCl)C(=S)C(=O)Cl,0.22
[NH2+]=C(CCl)/C([S-])=C(\O)Cl,0.81
O[C@]1(Cl)N[C@H](CCl)C1=S,0.84

---

isomer,energy
O=C1ON=C/C1=C\S,0.00
O=c1o[nH]cc1C=S,0.19
N=CC1(C=S)OC1=O,0.68
O=C=C(C=S)/C=N\O,0.94
O=C1ONC2SC=C12,1.51